[R]COC(C)=N ([1,3] hydrogen shift): computed barriers against R (gas phase, no zero-point energy; closed-shell steps only; lowest routes found; ±0.6 kcal/mol)

R = chloro: CC(=N)OCCl → C=C(N)OCCl

| R | barrier (kcal/mol) | reaction energy (kcal/mol) |
|---|---|---|
| chloromethyl | 72 | +13 |
| trifluoromethoxy | 74 | +15 |
| tert-butyl | 71 | +16 |
| hydroxymethyl | 75 | +13 |
| methoxymethyl | 72 | +13 |
| H | 72 | +12 |
| chloro | 75 | +14 |
| fluoromethyl | 73 | +13 |
| 2-thienyl | 72 | +16 |
| acetoxy | 73 | +13 |
| methyl | 70 | +12 |
| methoxy | 72 | +12 |
| phenyl | 72 | +12 |
| ethynyl | 73 | +13 |
| dihydroxyboryl | 69 | +12 |
| fluoro | 70 | +11 |
| isopropyl | 71 | +12 |
| propargyl | 72 | +12 |
| benzyl | 71 | +12 |
| methylsulfonyl | 75 | +12 |